Calculated reactions, lowest barriers found (gas phase, electronic energies; reactants and products apart; closed-shell steps only; machine-learned potential)

N[C@@]12C[C@H]1COCO2
* N=C1CC1COCO, Ea = 41.5 ± 0.6 kcal/mol, ΔE -23.4 ± 0.6 kcal/mol

CC(C)(O)CN=S
* C=NS.CC(C)=O, Ea = 27.9 ± 2.1 kcal/mol, ΔE -1.0 ± 2.1 kcal/mol  (loss of acetone)
* C=C(C)O.C=NS, Ea = 35.0 ± 2.1 kcal/mol, ΔE 10.0 ± 2.1 kcal/mol
* C=[NH+][S-].CC(C)=O, Ea = 36.9 ± 2.1 kcal/mol, ΔE 4.3 ± 2.1 kcal/mol  (loss of acetone)
* CC(C)(O)/C=[NH+]/[S-], Ea = 46.9 ± 2.1 kcal/mol, ΔE -10.5 ± 2.1 kcal/mol  ([1,2] hydrogen shift)
* CC1(C)CNSO1, Ea = 47.3 ± 2.1 kcal/mol, ΔE -13.8 ± 2.1 kcal/mol
* CC(C)(O)/C=N/S, Ea = 53.1 ± 2.1 kcal/mol, ΔE -17.0 ± 2.1 kcal/mol  ([1,3] hydrogen shift)

C/C(CN)=C(/Cl)C(C)O
* C=C(CN)/C(Cl)=C/C.O, Ea = 65.7 ± 0.7 kcal/mol, ΔE 11.4 ± 0.6 kcal/mol  (loss of water)
* C[C@@H](O)[C@H](Cl)[C@@]1(C)CN1, Ea = 70.5 ± 0.6 kcal/mol, ΔE 6.2 ± 0.6 kcal/mol
* C.C=C(CN)/C(Cl)=C/O, Ea = 77.2 ± 0.6 kcal/mol, ΔE 15.4 ± 0.6 kcal/mol  (loss of methane)

C=C=C=NC=S.N=C1CCC1=N
* C=C=C1N=CSC2(CCC2=N)N1, Ea = 3.1 ± 0.8 kcal/mol, ΔE -44.6 ± 0.8 kcal/mol  ([4+2] cycloaddition)
* C#C/C(=N/C=S)C1(N)CCC1=N, Ea = 27.2 ± 0.9 kcal/mol, ΔE -30.8 ± 0.8 kcal/mol  (addition)

CC1C=CSN=C1
* CC1=C[N-][SH+]C=C1, Ea = 36.2 ± 0.5 kcal/mol, ΔE 30.6 ± 0.5 kcal/mol  (hydrogen shift)
* C#N.C/C=C\C=S, Ea = 46.6 ± 0.5 kcal/mol, ΔE 19.7 ± 0.5 kcal/mol  (retro-[4+2] cycloaddition)
* CC1C=NS[C]C1, Ea = 65.8 ± 0.5 kcal/mol, ΔE 40.7 ± 0.5 kcal/mol  ([1,2] hydrogen shift)

C=C=NOC(=C)C(=O)O
* N#CCCC(=O)C(=O)O, Ea = 8.3 ± 0.6 kcal/mol, ΔE -75.7 ± 0.6 kcal/mol  ([3,3] sigmatropic shift)
* C=C=C(O)OC(=C)N=O, Ea = 74.9 ± 0.7 kcal/mol, ΔE 44.1 ± 0.6 kcal/mol  ([3,3] sigmatropic shift)
* C#CC(=O)O.C=CN=O, Ea = 77.0 ± 0.6 kcal/mol, ΔE 33.6 ± 0.6 kcal/mol

C=C(C)C1=CC(O)CC1
* C=C(C)C1=CCC=C1.O, Ea = 64.7 ± 0.4 kcal/mol, ΔE 9.6 ± 0.4 kcal/mol  (loss of water)
* C=C(C)/C(=C/C=O)CC, Ea = 86.5 ± 0.4 kcal/mol, ΔE 7.2 ± 0.4 kcal/mol
* C=C(C)C(=C)CCC=O, Ea = 88.3 ± 0.4 kcal/mol, ΔE 9.9 ± 0.4 kcal/mol

C/C=C(/C)PN
* C=C/C(C)=P/N.[H][H], Ea = 50.6 ± 0.4 kcal/mol, ΔE 27.5 ± 0.4 kcal/mol  (loss of hydrogen)
* C=CC(C)=P.N, Ea = 54.5 ± 0.4 kcal/mol, ΔE 23.0 ± 0.4 kcal/mol  (loss of ammonia)
* CC/C(C)=P\N, Ea = 76.4 ± 0.5 kcal/mol, ΔE -4.2 ± 0.4 kcal/mol  ([1,3] hydrogen shift)
* C=C(CC)PN, Ea = 78.3 ± 0.4 kcal/mol, ΔE 1.2 ± 0.4 kcal/mol  ([1,3] hydrogen shift)
* CCC1(C)NP1, Ea = 79.8 ± 0.4 kcal/mol, ΔE 8.3 ± 0.4 kcal/mol